Lowest calculated barriers found (gas phase, no zero-point energy; products apart; ±0.5 kcal/mol)

From CC(=O)CN=C=N
→ CC(=O)CNC#N: barrier 44 kcal/mol   energy change -4 kcal/mol
→ CC1C=NC(=N)O1: barrier 45 kcal/mol   energy change -7 kcal/mol
→ Cc1c[nH]c(=N)o1: barrier 60 kcal/mol   energy change -10 kcal/mol
→ C=C1CN=C(N)O1: barrier 65 kcal/mol   energy change -7 kcal/mol
→ C/C(O)=C\N=C=N: barrier 66 kcal/mol   energy change 8 kcal/mol
→ C=C1CNC(=N)O1: barrier 69 kcal/mol   energy change -4 kcal/mol
→ C=C(O)CN=C=N: barrier 70 kcal/mol   energy change 12 kcal/mol

From N=C=NCS
→ C=S.N#CN: barrier 36 kcal/mol   energy change 16 kcal/mol
→ C=NC#N.S: barrier 44 kcal/mol   energy change 17 kcal/mol
→ C=S.N=C=N: barrier 47 kcal/mol   energy change 20 kcal/mol
→ C=NC(=N)S: barrier 50 kcal/mol   energy change 3 kcal/mol

From N=C=NCc1ccc(F)cc1
→ C=C1C=CC(F)=CC1NC#N: barrier 44 kcal/mol   energy change 25 kcal/mol
→ C=NC#N.Fc1ccccc1: barrier 69 kcal/mol   energy change 21 kcal/mol
→ N#CNCc1ccc(F)cc1: barrier 79 kcal/mol   energy change -4 kcal/mol
→ N=C=N/C=C1/C=CC(F)=CC1: barrier 102 kcal/mol   energy change 25 kcal/mol

From N=C=NCC=O
→ N#CN1CC1O: barrier 39 kcal/mol   energy change 17 kcal/mol
→ N=C1N=CCO1: barrier 45 kcal/mol   energy change -10 kcal/mol
→ N#CNCC=O: barrier 48 kcal/mol   energy change -4 kcal/mol
→ C=NC=N.[C-]#[O+]: barrier 51 kcal/mol   energy change 7 kcal/mol
→ N=c1[nH]cco1: barrier 60 kcal/mol   energy change -12 kcal/mol
→ C=CONC#N: barrier 63 kcal/mol   energy change 49 kcal/mol
→ N=C=N/C=C/O: barrier 68 kcal/mol   energy change 7 kcal/mol